Calculated barriers (gas phase, no zero-point energy; relative to separate molecules; closed-shell steps only; from a machine-learned potential)

CC[C@@]1(Cl)OCO[NH:1][C@@H:2]1[NH2:3]>>CCC1(Cl)OCO[N:1]=[CH:2]1.[NH3:3]
broken N1-H4, C2-N3; formed N3-H4
barrier 58.8 ± 0.7 kcal/mol

CC[C@@]1(Cl)O[CH2:1][O:2][NH:3][C@@H]1N>>CCC(Cl)(O[CH:1]=[O:2])C(N)[NH2:3]
broken C1-H4, O2-N3; formed N3-H4
barrier 64.2 ± 2.1 kcal/mol

CC[C@@]1(Cl)OCO[NH:1][C@@H:2]1[NH2:3]>>CCC(Cl)(OCO[NH2:1])[CH:2]=[NH:3]
broken N1-C2, N3-H4; formed N1-H4
barrier 65.7 ± 0.7 kcal/mol

CC[C@@]1(Cl)O[CH2:1][O:2][NH:3][C@@H]1N>>CCC1(Cl)O[CH2:1][NH+:3]([O-:2])C1N
broken C1-O2; formed C1-N3
barrier 68.7 ± 2.1 kcal/mol

C[CH2:1][C@:2]1(Cl)[C@@H](N)NOC[O:3]1>>C/[CH:1]=[C:2](\Cl)C(N)NOC[OH:3]
broken C1-H4, C2-O3; formed O3-H4
barrier 79.1 ± 0.7 kcal/mol

---

C[BH2:3].c1ccc(OC[C:1]#[N:2])cc1>>C[BH:3]/[N:2]=[CH:1]\COc1ccccc1
broken B3-H4; formed C1-H4, N2-B3
barrier 4.5 ± 0.8 kcal/mol

---

CC(=[O:3])[OH:4].SC[C:1]#[N:2]>>CC([O:3][C:1](CS)=[NH:2])=[O:4]
broken O4-H5; formed C1-O3, N2-H5
barrier 20.2 ± 0.6 kcal/mol

C[C:2](O)=[O:3].N#CC[SH:1]>>C[C:2](O)([S:1]CC#N)[OH:3]
broken S1-H4; formed S1-C2, H4-O3
barrier 27.7 ± 0.6 kcal/mol

C[C:2](=O)[OH:3].N#CC[SH:1]>>C[C:2](=O)[S:1]CC#N.[OH2:3]
broken S1-H4, C2-O3; formed S1-C2, H4-O3
barrier 36.8 ± 0.6 kcal/mol

C[C:3](O)=[O:4].S[CH2:1]C#[N:2]>>C[C:3](O)([N:2]=C=[CH:1]S)[OH:4]
broken C1-H5; formed N2-C3, H5-O4
barrier 45.5 ± 0.6 kcal/mol

---

C[NH:3]C.N#C[CH2:1][SiH3:2]>>C[N:3](C)[SiH3:2].N#C[CH3:1]
broken C1-Si2, N3-H4; formed C1-H4, Si2-N3
barrier 27.3 ± 0.5 kcal/mol

CNC.[SiH3][CH2:1]C#[N:2]>>CNC.[SiH3][CH:1]=C=[NH:2]
broken C1-H3; formed N2-H3
barrier 27.9 ± 0.5 kcal/mol

C[NH:2]C.N#CC[SiH3:1]>>C[N:2](C)[SiH2:1]CC#N.[H:3][H:4]
broken Si1-H3, N2-H4; formed Si1-N2, H3-H4
barrier 36.6 ± 0.5 kcal/mol

C[NH:3]C.[SiH3]C[C:1]#[N:2]>>C[N:3](C)[C:1](C[SiH3])=[NH:2]
broken N3-H4; formed C1-N3, N2-H4
barrier 47.6 ± 0.5 kcal/mol

CN[CH3:2].N#CC[SiH3:1]>>CN[CH2:2][SiH2:1]CC#N.[H:3][H:4]
broken Si1-H3, C2-H4; formed Si1-C2, H3-H4
barrier 75.5 ± 0.5 kcal/mol

CN[CH3:3].N#C[CH2:1][SiH3:2]>>CN[CH2:3][SiH3:2].N#C[CH3:1]
broken C1-Si2, C3-H4; formed C1-H4, Si2-C3
barrier 77.4 ± 0.5 kcal/mol

---

CCB[N:1](C)[CH:2](C)[CH3:3]>>CCB[NH:1]C.C[CH:2]=[CH2:3]
broken N1-C2, C3-H4; formed N1-H4
barrier 89.9 ± 0.6 kcal/mol

---

CC(C)[CH2:1]C#[N:2].CN(C)[CH:4]=[CH2:3]>>CC(C)[CH:1]=C=[N:2][CH:4](N(C)C)[CH3:3]
broken C1-H5; formed N2-C4, H5-C3
barrier 36.1 ± 0.8 kcal/mol

CC(C)[CH2:1]C#[N:2].CN(C)[CH:4]=[CH2:3]>>CC(C)[CH:1]=C=[N:2][CH2:3][CH2:4]N(C)C
broken C1-H5; formed N2-C3, H5-C4
barrier 54.5 ± 0.8 kcal/mol